Easiest reactions found, calculated (electronic energies, gas phase; relative to separate molecules; products in contact)

reaction, barrier, reaction energy (kcal/mol)
C=CC(CC)(ON)OCl >> C=CC(=O)CC.[Cl-].[NH2+]=O  33.4 ± 2.1  12.5 ± 2.1
C=C(O)C(=O)S >> C=C(O)C(O)=S  35.8 ± 0.4  1.2 ± 0.4
C=C(O)C(=O)S >> CC1(O)SC1=O  47.4 ± 0.4  10.2 ± 0.4
C=C(O)C(=O)S >> C=C1OC1(O)S  50.3 ± 0.4  41.4 ± 0.4
C=C(O)C(=O)S >> CC(=O)C(=O)S  66.3 ± 0.4  -6.6 ± 0.4
C[SiH2]N1CN1.O=C/C=C/F >> C[SiH2]N1CN1C(F)CC=O  40.1 ± 0.7  -23.8 ± 0.7
C[SiH2]N1CN1.O=C/C=C/F >> C[SiH2]N1N[C@@H]1[C@@H](F)/C=C\O  53.5 ± 0.7  -18.8 ± 0.7
C[SiH2]N1CN1.O=C/C=C/F >> C[SiH](O/C=C/CF)N1CN1  57.1 ± 0.7  -45.9 ± 0.7
C[C@@H]1C=N[C@@H]1C#N >> C/C=C/N=C\C#N  32.4 ± 0.5  -7.2 ± 0.5
C[C@@H]1C=N[C@@H]1C#N >> CC1C=[NH+][C-]1C#N  74.0 ± 0.5  31.5 ± 0.5
C[C@@H]1C=N[C@@H]1C#N >> [C-]#[N+]C(C#N)CC  77.8 ± 0.5  -3.1 ± 0.5
C/C=C(N)\C=C\N >> C[C@@H]1C(N)=C[C@@H]1N  37.0 ± 0.5  10.5 ± 0.5
C/C=C(N)\C=C\N >> C=C/C(N)=C\CN  42.8 ± 0.5  7.2 ± 0.5
C/C=C(N)\C=C\N >> CCC(=N)/C=C/N  61.0 ± 0.5  -4.6 ± 0.5
C/C=C(N)\C=C\N >> C/[C-]=C([NH3+])\C=C\N  72.4 ± 0.5  69.1 ± 0.5
C/C=C(N)\C=C\N >> C/C=C(N)\[C-]=C\[NH3+]  72.6 ± 0.5  67.4 ± 0.5
C/C=C(N)\C=C\N >> C[C@@H]1C(=N)C[C@@H]1N  73.2 ± 0.5  7.1 ± 0.5
C/C=C(N)\C=C\N >> C[C@@H]1C(=N)[C@H]1CN  73.7 ± 2.1  25.3 ± 0.5
C/C=C(N)\C=C\N >> CC/C(N)=C/C=N  76.2 ± 0.5  -10.1 ± 0.5
C=C1BC(NN)N1 >> C=C1[BH-]2C(NN)[NH+]21  3.8 ± 0.5  -0.5 ± 0.5